C/C=C\F with 5 partners: lowest calculated barriers found (gas phase, no zero-point energy; reactants and products apart; from a machine-learned potential)

| partner | products | barrier (kJ/mol) | reaction energy (kJ/mol) |
|---|---|---|---|
| phosphaethene | C=CC(F)CP | 94 ± 2 | -102 ± 2 |
| methylenetrimethylphosphorane | C=CC(F)P(C)(C)(C)C | 121 ± 3 | 9 ± 3 |
| pyridine | C[C@@H]1[C@H](F)[C@H]2C=C[C@@H]1N=C2 | 139 ± 3 | -24 ± 3 |
| hydrogen chloride | CCC(F)Cl | 164 ± 1 | -84 ± 1 |
| ammonia | C/C=C\N.F | 193 ± 2 | -25 ± 1 |